Calculated reactions, lowest barriers found (electronic energies, gas phase; from a machine-learned potential, ±0.8 kcal/mol)

Start: Fc1ccc([C@@H]2[C@@H]3C[C@@H]32)cc1
1. C=C/C=C/c1ccc(F)cc1; reaction energy -30 kcal/mol, activation energy 43 kcal/mol
2. FC12C=CC(=C[C@@H]3C[C@@H]31)C=C2; reaction energy 47 kcal/mol, activation energy 90 kcal/mol  ([1,5] shift of a group)